Isomers by computed energy, kJ/mol (gas phase, electronic energies; best shapes found)

N#CCCC(=N)C(O)=S < N#CC/C=C(/N)C(=O)S < N#CC/C=C(/N)C(O)=S < N#CCCC(=[NH2+])C(=O)[S-] < N#C/C=C\C(N)=C(\O)S < N#C/C=C\[C@]1(N)S[C@H]1O < C=C/C(N)=C(/O)SC#N < N=C1CC1C(=N)C(O)=S
0, 14 ± 3, 21 ± 3, 35 ± 3, 47 ± 3, 83 ± 3, 92 ± 3, 169 ± 3

C=C(C=N)C(N)C=O < C=CC(=N)C(N)C=O < N[C@H](C=O)[C@H]1CC=N1 < N[C@H](C=O)[C@@]12C[C@@H]1N2 < N/C(=C/O)[C@@]12C[C@@H]1N2 < N[C@@H]1[C@H](O)N2[C@H]3C[C@]132
0, 4 ± 2, 53 ± 2, 178 ± 2, 185 ± 2, 277 ± 2

C[C@@]1(Br)C=C=C[C@H](C=O)CS1 < C#C[C@H]1OC=CCS[C@]1(C)Br < C=C=CO/C=C\CSC(=C)Br < C=C1C2OC=C[CH-][S+]1C2(C)Br
0, 51 ± 3, 128 ± 3, 135 ± 3

O=CNCC=S < C/N=C/SC=O < C=NCSC=O < N=CCOC=S < O=CSC1CN1 < S=COC1CN1 < O[C@H]1S[C@@H]2CN12
0, 42 ± 2, 53 ± 2, 74 ± 2, 97 ± 2, 133 ± 2, 153 ± 2

C#CC(=S)/C(C#C)=C1\NS1 < C#C/C(C#CC=S)=C1/NS1 < N=C1SC=C=C1C1=C=CS1 < N=C1SC=[C-]/C1=C1/C2=C[S+]21 < C#C/C(C1=C=CS1)=C1/NS1 < C#C/C(=C1/NS1)[C-]1C2=C[S+]21
0, 10 ± 3, 92 ± 9, 229 ± 9, 235 ± 9, 282 ± 3

CC(=C=NC(N)=O)C(C)CO < CC(=C=NC(=N)O)C(C)CO < CN/C(O)=N\C#CC(C)CO < CC(CO)C1=C(/N=C(\N)O)C1
0, 72 ± 3, 111 ± 3, 135 ± 3